Calculated start, saddle point and product (gas phase, electronic energies; machine-learned potential, ±2 kJ/mol)

N=CC12CC1=N2 → [C-]#[N+]C(=C)C=N

Start (Å)
C 0.888 0.738 -0.133
N 0.441 1.750 0.503
C -0.776 -1.398 -1.035
N 0.485 -1.632 -0.848
C 0.269 -0.570 0.086
C -1.115 -0.753 0.423
H 1.731 0.758 -0.824
H 0.974 2.585 0.269
H -1.376 -1.615 1.018
H -1.756 0.112 0.532

Saddle point (Å), 2 kJ/mol above the start
C 0.867 0.745 -0.143
N 0.442 1.758 0.505
C -0.721 -1.459 -1.098
N 0.517 -1.646 -0.809
C 0.229 -0.558 0.076
C -1.109 -0.722 0.468
H 1.699 0.755 -0.845
H 0.983 2.587 0.269
H -1.402 -1.632 0.965
H -1.740 0.147 0.606

Product (Å), -203 kJ/mol from the start
C 0.639 0.757 -0.342
N 0.736 1.710 0.495
C -0.191 -2.143 -1.937
N -0.237 -1.373 -1.053
C -0.233 -0.404 -0.059
C -0.969 -0.542 1.047
H 1.168 0.719 -1.295
H 1.369 2.424 0.148
H -1.588 -1.410 1.200
H -0.931 0.240 1.788

Bond lengths, start to saddle to product (Å; atoms in order): C3–C5 1.74, 1.76, 2.56; C3–C6 1.63, 1.77, 3.47


CC[C@@]1([C@@H](C)S)CCCS1 → CC/C(CCCS)=C(\C)S

Start (Å)
C 1.152 1.497 -1.656
C -0.145 1.172 -0.927
C -0.147 -0.010 0.059
C 0.638 0.214 1.369
C 2.150 0.351 1.265
S -0.080 1.672 2.227
C -1.610 -0.373 0.391
C -2.125 -1.340 -0.663
C -1.062 -2.420 -0.776
S 0.524 -1.532 -0.754
H 0.957 2.233 -2.435
H 1.564 0.608 -2.133
H 1.907 1.916 -0.996
H -0.489 2.057 -0.385
H -0.908 0.951 -1.674
H 0.417 -0.654 1.989
H 2.443 1.301 0.832
H 2.584 0.295 2.262
H 2.569 -0.462 0.670
H 0.673 1.556 3.326
H -1.645 -0.859 1.368
H -2.214 0.532 0.456
H -3.090 -1.761 -0.381
H -2.244 -0.837 -1.623
H -1.110 -3.108 0.066
H -1.122 -2.989 -1.702

Saddle point (Å), 291 kJ/mol above the start
C 1.371 1.062 -1.853
C 0.061 1.314 -1.110
C -0.308 0.527 0.116
C 0.546 0.365 1.263
C 1.916 1.017 1.266
S -0.260 0.354 2.882
C -1.729 0.062 0.150
C -1.968 -1.239 -0.627
C -1.115 -2.365 -0.047
S 0.640 -2.075 -0.431
H 1.337 1.599 -2.800
H 1.481 -0.002 -2.052
H 2.242 1.412 -1.309
H 0.030 2.365 -0.787
H -0.758 1.192 -1.818
H 0.731 -0.817 0.946
H 1.863 2.089 1.067
H 2.381 0.879 2.238
H 2.556 0.552 0.518
H 0.384 -0.719 3.357
H -2.057 -0.090 1.176
H -2.340 0.854 -0.293
H -3.033 -1.485 -0.564
H -1.717 -1.104 -1.682
H -1.257 -2.412 1.035
H -1.412 -3.326 -0.463

Product (Å), +63 kJ/mol from the start
C 1.032 0.790 -1.929
C -0.010 1.468 -1.038
C -0.320 0.720 0.242
C 0.519 0.747 1.290
C 1.828 1.477 1.335
S 0.122 -0.160 2.767
C -1.652 0.015 0.287
C -1.814 -1.196 -0.638
C -1.173 -2.485 -0.135
S 0.621 -2.649 -0.351
H 1.205 1.379 -2.830
H 0.711 -0.207 -2.222
H 1.981 0.677 -1.407
H 0.321 2.480 -0.802
H -0.938 1.581 -1.600
H 0.977 -1.778 0.600
H 1.982 2.082 0.446
H 1.869 2.129 2.208
H 2.658 0.773 1.411
H 1.296 0.042 3.373
H -1.897 -0.293 1.306
H -2.408 0.754 0.006
H -2.887 -1.392 -0.733
H -1.449 -0.967 -1.641
H -1.411 -2.644 0.917
H -1.576 -3.333 -0.688

Bond lengths, start to saddle to product (Å; atoms in order): C3–S10 1.85, 2.82, 3.55; C4–H16 1.09, 1.24, 2.66; S10–H16 2.88, 1.87, 1.34